Reactions found by calculation (gas phase, electronic energies; relative to the pair in contact; products in contact; from a machine-learned potential)

C#[C:1]S(C)=O.C[O-:2] → [CH-]=[C:1](S(C)=O)[O:2]C (addition): formed C1–O2; barrier 5 ± 2 kJ/mol, energy change -103 ± 2 kJ/mol

C#CC[c:1]1cc[cH:2]cc1.O=[N+:3]=[O:4] → C#CC[C@:1]12C=C[C@H:2](C=C1)[O:4][N+:3]2=O ([4+2] cycloaddition): formed C1–N3, C2–O4; barrier 48 ± 4 kJ/mol, energy change 9 ± 4 kJ/mol

C#C[CH2:1]c1ccccc1.C=C[O-:2] → C#C[CH-:1]c1ccccc1.C=C[OH:2] (hydrogen transfer between molecules): broken C1–H3; formed H3–O2; barrier 36 ± 2 kJ/mol, energy change 16 ± 2 kJ/mol

C#[C:1]Cc1ccccc1.C=C[O-:2] → [CH-]=[C:1](Cc1ccccc1)[O:2]C=C (addition): formed C1–O2; barrier 97 ± 2 kJ/mol, energy change 74 ± 2 kJ/mol

C#[C:1][CH2:2]c1ccccc1.C=C[O-:3] → C#[C-:1].C=C[O:3][CH2:2]c1ccccc1 (substitution at carbon): broken C1–C2; formed C2–O3; barrier 236 ± 2 kJ/mol, energy change 133 ± 2 kJ/mol

C#C[CH2:1][c:2]1ccccc1.C=C[O-:3] → C=C[O:3][c:2]1ccccc1.[CH-]=C=[CH2:1] (substitution at carbon): broken C1–C2; formed C2–O3; barrier 243 ± 2 kJ/mol, energy change 146 ± 2 kJ/mol

FC#[CH:1].N#[C-:2] → FC#[C-:1].N#[CH:2] (hydrogen transfer between molecules): broken C1–H3; formed H3–C2; barrier 46 ± 1 kJ/mol, energy change 42 ± 1 kJ/mol

C#[C:1]F.N#[C-:2] → [CH-]=[C:1](F)[C:2]#N (addition): formed C1–C2; barrier 51 ± 1 kJ/mol, energy change -99 ± 2 kJ/mol

FC#[CH:1].N#[C-:2] → N#[C:2]/[CH:1]=[C-]\F (addition): formed C1–C2; barrier 70 ± 1 kJ/mol, energy change -125 ± 2 kJ/mol

FC#[CH:1].[C-:2]#[N:3] → FC#[C:1][C-:2]=[NH:3] (addition): broken C1–H4; formed C1–C2, H4–N3; barrier 226 ± 2 kJ/mol, energy change 40 ± 2 kJ/mol